Calculated reaction path (electronic energies, gas phase; ±1 kJ/mol)

C#CC1COC1 → C#CC=C.C=O (retro-[2+2] cycloaddition)

Start (Å)
C -1.1 -2.2 -0.7
C -0.8 -1.1 -0.3
C -0.5 0.2 0.2
C 0.8 0.3 1.1
O 1.3 1.5 0.3
C 0.3 1.2 -0.7
H -1.4 -3.1 -1.1
H -1.3 0.7 0.6
H 0.6 0.6 2.1
H 1.4 -0.5 1.0
H -0.2 2.1 -1.1
H 0.8 0.7 -1.6

Saddle point (Å), 270 kJ/mol above the start
C -1.0 -2.3 -0.4
C -0.9 -1.1 -0.3
C -0.8 0.3 -0.1
C 0.9 0.5 0.9
O 1.5 1.6 0.5
C 0.2 1.1 -0.8
H -1.1 -3.3 -0.6
H -1.5 0.8 0.5
H 0.6 0.4 2.0
H 1.3 -0.5 0.6
H -0.0 2.2 -0.9
H 0.8 0.6 -1.5

Product (Å), 20 kJ/mol from the start
C -0.9 -2.2 -0.1
C -1.1 -1.0 -0.3
C -1.3 0.4 -0.4
C 1.7 0.3 1.2
O 2.6 1.1 1.3
C -0.5 1.2 -1.2
H -0.7 -3.2 0.0
H -2.1 0.9 0.2
H 0.9 0.2 1.9
H 1.8 -0.6 0.5
H -0.7 2.3 -1.3
H 0.3 0.8 -1.8

Bond lengths, start to saddle to product (Å; atoms in order): C3–C4 1.54, 1.98, 3.39; O5–C6 1.44, 1.95, 3.91